Isomers, calculated energies in kcal/mol (gas phase, no zero-point energy; best shapes found; from a machine-learned potential)

| isomer | energy |
|---|---|
| OC[Si]1(O)OCCO1 | 0.0 |
| O[C@@H]1CO[Si@@H](O)CO1 | 34.6 ± 0.6 |
| O=CCO[SiH](O)CO | 39.1 ± 0.6 |
| OC[Si@@H]1OC[C@H](O)O1 | 39.2 ± 0.6 |
| O/C=C/O[SiH](O)CO | 50.7 ± 0.6 |

---

| isomer | energy |
|---|---|
| CCC(=O)/C(Cl)=N/C | 0.0 |
| C/C=C(O)/C(Cl)=N/C | 3.0 ± 0.6 |
| C=N/C(Cl)=C(\O)CC | 7.8 ± 0.6 |
| C=C/C(O)=C(\Cl)NC | 15.0 ± 0.6 |
| C=C/C(O)=C(/Cl)NC | 15.1 ± 0.6 |

---

| isomer | energy |
|---|---|
| C=C(Br)C(=C)CCl | 0.0 |
| ClCC1=C(Br)CC1 | 5.0 ± 0.5 |
| C=C1CCC1(Cl)Br | 6.4 ± 0.5 |
| ClCC(Br)=C1CC1 | 17.6 ± 0.5 |

---

| isomer | energy |
|---|---|
| [Cl][Al-]([Cl])([Cl])[Br+]CBr | 0.0 |
| [Cl][Al-]([Cl])([Br])[Cl+]CBr | 2.2 ± 0.5 |
| [Cl][Al-]([Cl])([ClH+])[CH](Br)Br | 36.6 ± 0.5 |

---

| isomer | energy |
|---|---|
| C=C1COC(C)C(=S)N1S | 0.0 |
| CC1=C(S)[N+]([S-])=C(C)CO1 | 6.4 ± 0.7 |
| CC1=[N+]([S-])C(=S)C(C)OC1 | 11.8 ± 0.7 |
| C=C=COC(C)/C(S)=N/S | 36.2 ± 0.7 |
| C=C1CO[C@@H](C)[C@H]([S-])[N+]1=S | 37.7 ± 2.1 |

---

| isomer | energy |
|---|---|
| COC(N)(N)CCF | 0.0 |
| COCC(N)(N)CF | 4.2 ± 0.6 |
| CNC(N)(CO)CF | 4.9 ± 0.6 |
| COCC(N)([NH3+])[CH-]F | 69.5 ± 0.6 |
| CO[CH-]C(N)([NH3+])CF | 71.3 ± 0.6 |